Lowest calculated barriers found (electronic energies, gas phase; products apart)

Start: CC1(C=O)SC1=C=O

| product | barrier (kJ/mol) | reaction energy (kJ/mol) |
|---|---|---|
| C/C(C=O)=C1/SC1=O | 80 ± 9 | -39 ± 2 |
| CC1=COC(=O)C1=S | 115 ± 9 | -146 ± 2 |
| C/C(C=O)=C1\SC1=O | 116 ± 9 | -46 ± 2 |
| C[C@]12S[C@]13C(=O)O[C@H]23 | 199 ± 2 | 107 ± 2 |
| CC(=C=C=O)SC=O | 220 ± 9 | -4 ± 2 |

Start: C=C(COC)NP

| product | barrier (kJ/mol) | reaction energy (kJ/mol) |
|---|---|---|
| C=C(C)NP.C=O | 224 ± 2 | 52 ± 2 |
| COC/C(C)=N\P | 287 ± 2 | 14 ± 2 |
| C=C(CO)N(C)P | 373 ± 2 | 2 ± 2 |